Calculated reactions, lowest barriers found (gas phase, no zero-point energy; products apart; ±0.6 kcal/mol)

reactant: C=C(/N=C/C)[C@H]1O[C@@H]1P
product: C[C@H]1CC([C@H]2O[C@@H]2P)=N1
barrier: 39.1 kcal/mol
reaction energy: 5.0 kcal/mol

reactant: C=C(/N=C/C)[C@H]1O[C@@H]1P
product: C=C(/N=C/C)C(O)C=P
barrier: 48.0 kcal/mol
reaction energy: -10.4 kcal/mol

reactant: C=C(/N=C/C)[C@H]1O[C@@H]1P
product: C=C([CH-]/[O+]=C\P)/N=C/C
barrier: 56.1 kcal/mol
reaction energy: 34.2 kcal/mol

---

reactant: C=COC(C=C)CCl
product: O=CCC/C=C/CCl
barrier: 28.6 kcal/mol
reaction energy: -19.2 kcal/mol

reactant: C=COC(C=C)CCl
product: O=CCC/C=C\CCl
barrier: 36.5 kcal/mol
reaction energy: -18.4 kcal/mol

reactant: C=COC(C=C)CCl
product: C=C/C=C/Cl.CC=O
barrier: 46.3 kcal/mol
reaction energy: 1.7 kcal/mol

reactant: C=COC(C=C)CCl
product: C/C=C\CCl.C=C=O
barrier: 49.8 kcal/mol
reaction energy: 3.1 kcal/mol

reactant: C=COC(C=C)CCl
product: C/C=C/CCl.C=C=O
barrier: 50.3 kcal/mol
reaction energy: 1.8 kcal/mol

reactant: C=COC(C=C)CCl
product: C=C=CCCl.CC=O
barrier: 55.6 kcal/mol
reaction energy: 16.0 kcal/mol

reactant: C=COC(C=C)CCl
product: C=C[C-](CCl)/[O+]=C\C
barrier: 56.3 kcal/mol
reaction energy: 37.0 kcal/mol

reactant: C=COC(C=C)CCl
product: ClCC1=CCCCO1
barrier: 66.7 kcal/mol
reaction energy: -25.9 kcal/mol

reactant: C=COC(C=C)CCl
product: C=C/C=C/Cl.C=CO
barrier: 68.4 kcal/mol
reaction energy: 11.0 kcal/mol

---

reactant: CC(=C\N)/C(=C\O)CN
product: C/C(CN)=C(/C=O)CN
barrier: 28.1 kcal/mol
reaction energy: -2.9 kcal/mol

---

reactant: CC/C=C\C(C=O)=C(C)C
product: C=C(C)C(/C=C\CC)=C\O
barrier: 30.2 kcal/mol
reaction energy: 7.4 kcal/mol

reactant: CC/C=C\C(C=O)=C(C)C
product: C=C(C)/C(C=O)=C\CCC
barrier: 41.2 kcal/mol
reaction energy: -0.4 kcal/mol

reactant: CC/C=C\C(C=O)=C(C)C
product: CCC1C=C(C=O)C1(C)C
barrier: 47.0 kcal/mol
reaction energy: 7.0 kcal/mol

reactant: CC/C=C\C(C=O)=C(C)C
product: CC1(C)CCCC=C1C=O
barrier: 92.1 kcal/mol
reaction energy: -21.4 kcal/mol

reactant: CC/C=C\C(C=O)=C(C)C
product: C[C@H]1C=C[C@@H](C=O)C1(C)C
barrier: 94.5 kcal/mol
reaction energy: -12.1 kcal/mol